Loss of formaldehyde, calculated (electronic energies, gas phase; products apart; closed-shell steps only; machine-learned potential)

(barrier, reaction energy; kcal/mol)
C=C(C)C(C)(CO)CO → C=C(C)C(C)CO.C=O: 91.2 ± 0.4, +19.0 ± 0.4
COC(=O)C(=N)F → C=O.NC(F)=C=O: 82.2 ± 0.5, +54.5 ± 0.5
C[C@@H]1CC[C@@]1(C)SCO → C=O.C[C@@H]1CC[C@@]1(C)S: 52.9 ± 0.6, +18.6 ± 0.6
C/C(=N\S)OCS → C/C(S)=N\S.C=O: 69.9 ± 0.6, +20.2 ± 0.5
CCC(C)=C=C(/C=C/O)OC → C=O.CCC(C)C#C/C=C/O: 53.3 ± 0.5, +14.2 ± 0.4
CO[C@@H]1C=C[C@H]1C=S → C=O.S=CC1C=CC1: 51.2 ± 0.6, +11.2 ± 0.6
CCCOC(=O)C=C=O → C=O.CCC(=O)C=C=O: 105.0 ± 0.4, +29.5 ± 0.4
CC(C)=C(C=O)/N=C(\C)N=N → C=C(N=N)N=C=C(C)C.C=O: 79.0 ± 0.8, +45.7 ± 0.8
O=C=C(Cl)OCOO → C=O.O=C(O)C(=O)Cl: 22.7 ± 0.6, -90.7 ± 0.6
C#C[Si](C)(CC)CO → C=C=[Si](C)CC.C=O: 51.1 ± 0.6, +47.2 ± 0.6
C[C@@]12OCSN[C@@H]1O2 → C/C([O-])=C/[NH+]=S.C=O: 23.5 ± 0.6, +10.2 ± 0.6
C[C@@H]1C[C@@H]1OCN → C=O.C[C@@H]1C[C@@H]1N: 81.6 ± 0.5, +15.0 ± 0.5